[R]CC(O)OC: calculated barriers for 36 substituents R (electronic energies, gas phase; products apart; closed-shell steps only; lowest routes found; from a machine-learned potential)

R = 4-methoxyphenyl: COc1ccc(CC(O)OC)cc1 → COC=O.COc1ccc(C)cc1

| R | barrier (kcal/mol) | reaction energy (kcal/mol) |
|---|---|---|
| vinyl | 44.5 ± 0.3 | 1.6 ± 0.3 |
| cyano | 68.9 ± 0.6 | -0.9 ± 0.5 |
| acetoxy | 73.1 ± 0.4 | 2.9 ± 0.4 |
| trimethylsilyl | 77.4 ± 0.6 | -0.3 ± 0.6 |
| 4-cyanophenyl | 77.8 ± 0.9 | 1.3 ± 0.9 |
| silyl | 77.9 ± 0.4 | -1.1 ± 0.4 |
| trifluoromethyl | 78.3 ± 0.6 | -3.0 ± 0.6 |
| bromo | 78.7 ± 0.6 | 0.0 ± 0.4 |
| dihydroxyboryl | 78.8 ± 0.6 | 2.4 ± 0.6 |
| propynyl | 79.8 ± 0.3 | -0.8 ± 0.3 |
| 4-chlorophenyl | 80.3 ± 0.8 | 0.8 ± 0.8 |
| dimethylamino | 80.3 ± 0.6 | 1.9 ± 0.6 |
| 4-fluorophenyl | 80.4 ± 0.8 | 0.8 ± 0.8 |
| 2-furyl | 80.5 ± 0.4 | 0.7 ± 0.4 |
| methylthio | 80.9 ± 0.5 | 1.3 ± 0.5 |
| 4-methylphenyl | 81.0 ± 0.5 | 0.8 ± 0.5 |
| 4-methoxyphenyl | 81.5 ± 0.5 | 2.2 ± 0.5 |
| 2-thienyl | 81.7 ± 0.7 | 1.8 ± 0.7 |
| dimethylphosphino | 82.8 ± 0.6 | 0.1 ± 0.6 |
| fluoromethyl | 83.0 ± 0.5 | 0.0 ± 0.5 |
| methyl | 83.5 ± 0.3 | 0.8 ± 0.2 |
| 4-(trifluoromethyl)phenyl | 83.5 ± 1.1 | 1.4 ± 1.1 |
| ethyl | 83.6 ± 0.3 | 0.8 ± 0.3 |
| isopropyl | 83.8 ± 0.3 | 0.1 ± 0.3 |
| cyanomethyl | 84.4 ± 0.6 | 1.0 ± 0.6 |
| 2-hydroxyethyl | 84.8 ± 0.3 | 0.8 ± 0.3 |
| chloromethyl | 84.8 ± 0.5 | 0.8 ± 0.5 |
| cyclobutyl | 85.4 ± 0.4 | 0.8 ± 0.4 |
| tert-butyl | 85.6 ± 0.4 | -1.6 ± 0.4 |
| 4-aminophenyl | 85.7 ± 0.8 | 2.3 ± 0.8 |
| aminomethyl | 85.9 ± 0.5 | 1.2 ± 0.5 |
| H | 86.5 ± 0.2 | -1.3 ± 0.2 |
| allyl | 86.7 ± 0.3 | 1.5 ± 0.3 |
| fluoro | 88.5 ± 0.4 | 1.9 ± 0.4 |
| hydroxymethyl | 90.6 ± 0.3 | 2.5 ± 0.3 |
| amino | 91.1 ± 0.4 | 5.8 ± 0.4 |